Calculated barriers (gas phase, electronic energies; closed-shell steps only)

product, barrier (kcal/mol)

CS(=O)C(C)(O)C#N
C=C(O)C#N.CSO	37.5 ± 0.6
C=S=O.CC(O)=C=N	47.4 ± 0.6
[CH2-][S+](O)C(C)(O)C#N	54.1 ± 0.6
C.CS(=O)C(=O)C#N	96.6 ± 0.6

N#CC(O)(CC1CC1)c1ccncc1
O=C(CC1CC1)c1ccncc1.[C-]#[NH+]	62.2 ± 1.0

COC(=O)CC(O)C#N
C=C(O)OC.N#CC=O	50.0 ± 0.6
CO[C@@]1(O)C[C@H](C#N)O1	55.1 ± 0.6
CO.N#CC1CC(=O)O1	60.5 ± 0.6
COC(=O)/C=C/C#N.O	64.2 ± 0.6
COC(=O)CC=O.[C-]#[NH+]	70.0 ± 0.6
CO/C(O)=C\C(O)C#N	74.1 ± 0.6
C=C(O)C#N.CO[C]O	86.0 ± 0.6
COC(C)=O.N#CC=O	100.0 ± 0.7

CC(O)(C#N)c1ccc(Cl)cc1
C[C@@]1(C#N)O[C@]12C=CC(Cl)=CC2	80.7 ± 0.9
CC(=O)C#N.Clc1ccccc1	88.8 ± 0.9
C.N#CC(=O)c1ccc(Cl)cc1	92.0 ± 0.8

N#CC(O)(CCl)Cc1ccncc1
O[C@@]1(CCl)CC2=C[C@H]3N=C[C@@H]2C1=N3	78.1 ± 0.9
Cc1ccncc1.N#CC(=O)CCl	93.2 ± 0.9
N#C[C@@]1(O)CC2=CCN=C[C@@H]2[C@@H]1Cl	96.7 ± 0.9
CCl.N#CC(=O)Cc1ccncc1	97.9 ± 0.9

C=CCCC(O)(C#N)C1CCC1
N#CC1(C2CCC2)CCCCO1	69.1 ± 0.8
N#C[C@@]1(O)CCCC[C@@H]2CC[C@@H]21	110.2 ± 0.8

N#CC(O)(S)CC1CC1
N#CC(=S)CC1CC1.O	41.1 ± 0.6
N#CC(=O)CC1CC1.S	48.6 ± 0.6
N#C/C(S)=C/C1CC1.O	70.4 ± 0.6
CC1CC1.N#CC(O)=S	77.8 ± 0.6

C[Si](C)(C)C(O)(C#N)CCCO
C=CCO.C[Si](C)(C)C(O)=C=N	70.2 ± 0.8
C=[Si](C)C.N#CC(O)CCCO	90.6 ± 0.9
CCCO.C[Si](C)(C)C(=O)C#N	93.7 ± 0.9
C[Si](C)(C)[C@@]1(O)CC[C@@H](O)C1=N	94.3 ± 0.9
C[C@@H](O)C[C@](O)(C#N)[Si](C)(C)C	102.3 ± 0.8

CC(O)(C#N)c1ccc(C(F)(F)F)cc1
CC(=O)C#N.FC(F)(F)c1ccccc1	90.8 ± 1.1
C.N#CC(=O)c1ccc(C(F)(F)F)cc1	92.8 ± 1.1

N#C[C@@H](O)C[C@H]1CO1
N#CC(O)CCC=O	61.8 ± 2.1
CC(=O)CC(O)C#N	62.2 ± 2.1

CC(=O)C(O)(C#N)CF
C=C=O.N=C=C(O)CF	74.8 ± 0.6
C=C(O)C(O)(C#N)CF	75.0 ± 0.6
CC=O.N#C/C(O)=C\F	78.7 ± 0.6
CC(=O)C(=O)CF.[C-]#[NH+]	85.5 ± 0.6
CC=O.N#CC(=O)CF	102.5 ± 0.6

COc1ccc(CC(O)(C#N)C(F)F)cc1
COc1ccc(C)cc1.N#CC(=O)C(F)F	94.7 ± 1.1